Calculated relative energies of isomers, eV (electronic energies, gas phase; best shapes found; from a machine-learned potential)

C/C(S)=C1/CC[SiH2]C1 < C/C=C(\C[SiH3])C(C)=S < C/C=C(/C[SiH3])C(C)=S < C=C/C(C[SiH3])=C(/C)S < C=C[C@@]1([C@H](C)S)C[SiH2]1 < C/C=C(\C[SiH2-])C(C)=[SH+]
0.00, 0.62 ± 0.02, 0.84 ± 0.02, 0.87 ± 0.02, 1.48 ± 0.02, 2.81 ± 0.09

CC(C)(O)SC=O < CC(C)(O)OC=S < CC1(C)OC(S)O1
0.00, 0.26 ± 0.02, 0.95 ± 0.02

CN/C(N)=C/BS < C/[NH+]=C(/N)C1[BH2-]S1 < CN[C@@H](N)[C@H]1BS1 < C/N=C(/[NH3+])C1[BH2-]S1
0.00, 0.74 ± 0.02, 1.27 ± 0.02, 1.69 ± 0.02

NCSCSC1=NO[C@@H]2S[C@H]12 < NCSCS/C(C=C=S)=N/O < NCSCS/C(=C/C=S)N=O < NCSCSC(=C=CS)N=O < NC/[S+]=C/SC(/C=C/[S-])=N\O
0.00, 0.47 ± 0.03, 1.34 ± 0.03, 1.87 ± 0.03, 2.39 ± 0.04

CC(=O)OOCc1ccc(N)cc1 < CC(=O)OC1(C[O-])C=CC(=[NH2+])C=C1 < CC(=O)OOCC1=CCC(=N)C=C1 < C[C@@]12OOCC3=C[C@@H]1C(N)=C[C@H]3O2
0.00, 1.10 ± 0.10, 1.17 ± 0.04, 2.92 ± 0.04

C=C1[C@@H](Cl)[C@@H](O)CC1(C)C < CC1(C)CC(O)C/C1=C\Cl < C=C1C(Cl)OCCC1(C)C < C/C(=C\Cl)C(C)(C)CC=O < C/C(=C\Cl)C(C)(C)/C=C/O
0.00, 0.05 ± 0.03, 0.26 ± 0.03, 0.45 ± 0.03, 0.76 ± 0.03